Loss of ethane: 10 computed examples (gas phase, electronic energies; products apart; closed-shell steps only; from a machine-learned potential)

(barrier, reaction energy; kJ/mol)
CC/C(=C/C(C)CC)NN | C/C=C\C(CC)=N\N.CC | 276 ± 3 | 47 ± 3
CCC(C)(C)CCS | C=C(C)CCS.CC | 354 ± 2 | 87 ± 2
CCCSC | C=[S+][CH2-].CC | 378 ± 9 | 235 ± 1
CCCCCS | C1CSC1.CC | 395 ± 9 | 93 ± 2
CCCOC | C=[O+][CH2-].CC | 408 ± 1 | 306 ± 1
CC[C@]1(Br)NCN[C@H]1C | CC.CC1NCN=C1Br | 460 ± 3 | 88 ± 3
CCC(C)(C)CCS | CC.CC(C)=CCS | 461 ± 2 | 83 ± 2
CCC(C)(OC)N(C)C | C=C(OC)N(C)C.CC | 466 ± 3 | 72 ± 3
CCC[SiH2]/C=C(\C)CC | CC.CC#C[SiH2]CCC | 471 ± 3 | 106 ± 3
CCPCC(F)(CC)COC | CC.CCP/C=C(\F)COC | 478 ± 3 | 107 ± 3